Calculated relative energies of isomers, kJ/mol (gas phase, electronic energies; best shapes found)

C=CCC(O)(O)CC=O  0
C=CCC(O)(O)/C=C\O  33 ± 2
C=CC[C@]1(O)C[C@@H](O)O1  44 ± 2

C=C(Br)C(/C=C\C)=N/N  0
C=C/C=C1\C(Br)CN1N  60 ± 3
C/C=C\C1=C(Br)CN1N  87 ± 3
CCC=C=C(Br)CN=N  95 ± 3
CC/C=C1\C(Br)=CN1N  112 ± 3

C/C=C(\CC)C(C)C(C)C  0
C=C[C@H](CC)[C@H](C)C(C)C  17 ± 2
CCC1(C(C)C(C)C)CC1  40 ± 2

CCS[C@H]1C(=N)C=CC[C@H]1N  0
CCS[C@H]1C(=N)[C@@H]2CC[C@H]1N2  12 ± 3
CCSCC(N)C/C=C\C#N  31 ± 3
CCS/C=C(N)/C=C\CC=N  75 ± 3
C/C=C\C(=N)C(C=N)SCC  88 ± 3
CCSCC(=N)/C=C\CC=N  92 ± 3

CC(C)=NC(=O)Cl  0
CC/C=N\C(=O)Cl  28 ± 2
CC1COC(Cl)=N1  43 ± 2
CC1CN1C(=O)Cl  75 ± 2

C=C1C[C@H]2CC(=O)C(=O)[C@@H]12  0
C=C1CC2CC(=O)C(O)=C12  20 ± 2
CC1=C2C(=O)C(=O)CC2C1  30 ± 2
C=C1CC2=C1C(O)=C(O)C2  122 ± 2

CCC(=O)C(S)CN  0
CC/C(O)=C(\S)CN  31 ± 2
CC/C(O)=C(/S)CN  35 ± 2
CC[C@]1(O)S[C@@H]1CN  43 ± 2

CCC1=CN(C)CC1  0
CCC1(/C=N/C)CC1  57 ± 2
CC[C@H]1[C@H]2CN(C)[C@@H]12  155 ± 2

C=P(C)(C)C  0
CC=[PH](C)C  60 ± 2
C[PH]1(C)CC1  143 ± 2

C=NC1CCCCNC1  0
C=NCC/N=C/CCC  33 ± 3
C=NCC(CCC)N=C  43 ± 3
C=NCC(/C=C/C)NC  61 ± 3
[CH]NCC(CCC)N=C  193 ± 3